Computed reactions, easiest found (gas phase, no zero-point energy; reactants and products apart; closed-shell steps only)

# NNCC1COC1

| product | barrier (kJ/mol) | reaction energy (kJ/mol) | kind |
|---|---|---|---|
| C=CCNN.C=O | 287 ± 2 | 36 ± 2 | retro-[2+2] cycloaddition |
| N.N=CC1COC1 | 302 ± 2 | -54 ± 2 | loss of ammonia |
| C=C1COC1.NN | 316 ± 2 | 91 ± 2 |  |
| NN[C@@H]1C[C@H]1CO | 415 ± 9 | -24 ± 2 |  |

# CC(S)SC#N

| product | barrier (kJ/mol) | reaction energy (kJ/mol) | kind |
|---|---|---|---|
| CC=S.N=C=S | 134 ± 2 | 61 ± 2 |  |
| CC=S.N#CS | 164 ± 2 | 97 ± 2 |  |
| C=CS.N=C=S | 173 ± 2 | 73 ± 2 |  |
| CC(C#N)SS | 306 ± 2 | -32 ± 2 |  |

# C[C@@]([SiH3])(S)[C@H](C=S)N1C[C@@H]1P

| product | barrier (kJ/mol) | reaction energy (kJ/mol) | kind |
|---|---|---|---|
| CC([SiH3])=S.PC1CN1/C=C\S | 146 ± 3 | 88 ± 3 |  |
| C=C([SiH3])S.PC1CN1/C=C\S | 172 ± 3 | 89 ± 3 |  |
| C[C@@]([SiH3])(S)[C@H](C=S)NCC=P | 187 ± 3 | -51 ± 3 |  |
| C=[N+]([CH-]P)[C@@H](C=S)[C@](C)([SiH3])S | 208 ± 3 | 91 ± 3 | ring opening |

# C=CN[C@@H](C=C)[C@H](N)SN

| product | barrier (kJ/mol) | reaction energy (kJ/mol) | kind |
|---|---|---|---|
| N=CCC/C=C\C(N)SN | 178 ± 3 | -26 ± 3 | [3,3] sigmatropic shift |
| C=CN/C=C/C.N=CSN | 207 ± 3 | 49 ± 3 |  |
| C=CNC(C=C)C=N.NS | 207 ± 3 | 87 ± 3 |  |
| C/C=C/C(N)SN.C=C=N | 251 ± 3 | 94 ± 3 |  |
| C=C[C@H](/N=C/C)[C@H](N)SN | 283 ± 3 | -15 ± 3 | [1,3] hydrogen shift |
| C[C@@H]1CC=N[C@@H]1[C@H](N)SN | 321 ± 3 | -101 ± 3 |  |

# C=C(C=N)C(=O)C(N)Br

| product | barrier (kJ/mol) | reaction energy (kJ/mol) | kind |
|---|---|---|---|
| Br.C=C(C=N)C(=O)C=N | 138 ± 3 | 101 ± 3 | loss of hydrogen bromide |
| C=C1C(=O)[C@@H](Br)N[C@@H]1N | 242 ± 3 | -36 ± 3 |  |
| C=C(C=N)/C(O)=C(/N)Br | 325 ± 3 | 43 ± 3 | [1,3] hydrogen shift |

# C#CC(O)F.CN1OC=C1N=O

| product | barrier (kJ/mol) | reaction energy (kJ/mol) | kind |
|---|---|---|---|
| CN1O[C@@H]2C=C([C@H](O)F)ON=C21 | 69 ± 4 | -254 ± 4 | [4+2] cycloaddition |